Lowest calculated barriers found (electronic energies, gas phase; products apart; closed-shell steps only)

{"reactant": "C#CC[C@](S)(OC)[C@@]1(N)CO1", "reactions_ev": [{"product": "C#CC[C@](S)(OC)[C@H](N)C=O", "barrier": 1.55, "reaction_energy": -0.64, "error": 0.03}, {"product": "C#CCC(=S)C1(N)CO1.CO", "barrier": 1.68, "reaction_energy": 0.76, "error": 0.03, "type": "loss of methanol"}, {"product": "C#CCC(S)(OC)C(=N)CO", "barrier": 2.63, "reaction_energy": -0.46, "error": 0.03}]}

---

{"reactant": "Cc1cn[nH]c1Cl", "reactions_ev": [{"product": "Cc1c[nH]nc1Cl", "barrier": 2.1, "reaction_energy": -0.07, "error": 0.02, "type": "[1,5] hydrogen shift"}, {"product": "CC1=CN=NC1Cl", "barrier": 2.44, "reaction_energy": 1.17, "error": 0.02, "type": "[1,5] hydrogen shift"}, {"product": "CC(=C=N)C(=N)Cl", "barrier": 3.77, "reaction_energy": 0.87, "error": 0.09}]}

---

{"reactant": "CCC(O)(CC)N(C)N", "reactions_ev": [{"product": "CCC(=O)CC.CNN", "barrier": 3.14, "reaction_energy": 0.38, "error": 0.03}, {"product": "CC.CCC(=O)N(C)N", "barrier": 3.26, "reaction_energy": -0.22, "error": 0.03, "type": "loss of ethane"}]}

---

{"reactant": "C/C(S)=C1\\C=N[C@H](Br)[C@]1(C)Cl", "reactions_ev": [{"product": "CC(=S)C1=C(C)C(Br)N=C1.Cl", "barrier": 1.1, "reaction_energy": 0.39, "error": 0.03, "type": "loss of hydrogen chloride"}, {"product": "C.CC(=S)C1=C(Cl)C(Br)N=C1", "barrier": 3.01, "reaction_energy": 0.71, "error": 0.03, "type": "loss of methane"}, {"product": "C[C@@H](S)C1=CN=C(Br)[C@]1(C)Cl", "barrier": 3.59, "reaction_energy": 0.11, "error": 0.03, "type": "[1,5] hydrogen shift"}, {"product": "C=C(S)C1=CN[C@H](Br)[C@]1(C)Cl", "barrier": 4.16, "reaction_energy": 0.12, "error": 0.03, "type": "[1,5] hydrogen shift"}]}

---

{"reactant": "CC#C/C(O)=C(/N)O", "reactions_ev": [{"product": "CC=C=C(O)C(N)=O", "barrier": 1.42, "reaction_energy": -0.99, "error": 0.03, "type": "[1,5] hydrogen shift"}, {"product": "CC#C/C(O)=C(/[NH3+])[O-]", "barrier": 1.88, "reaction_energy": 1.05, "error": 0.02, "type": "[1,3] hydrogen shift"}, {"product": "C/C=C/C(=O)C(N)=O", "barrier": 2.0, "reaction_energy": -1.93, "error": 0.02}, {"product": "CC#CC(O)=C=N.O", "barrier": 2.99, "reaction_energy": 1.46, "error": 0.02, "type": "loss of water"}, {"product": "CC=C=C(O)C(=N)O", "barrier": 3.25, "reaction_energy": -0.31, "error": 0.02, "type": "[1,5] hydrogen shift"}]}

---

{"reactant": "CCOC(C=O)SS", "reactions_ev": [{"product": "CCOC1C(O)S1=S", "barrier": 0.76, "reaction_energy": 0.64, "error": 0.02}, {"product": "CCOC=S.O=CS", "barrier": 2.55, "reaction_energy": 0.28, "error": 0.02}, {"product": "CCOC(=S)C=O.S", "barrier": 2.84, "reaction_energy": 0.37, "error": 0.03, "type": "loss of hydrogen sulfide"}, {"product": "CCO/C(=C/O)SS", "barrier": 2.9, "reaction_energy": 0.24, "error": 0.02, "type": "[1,3] hydrogen shift"}]}

---

{"reactant": "CCC(C)(Br)C=C=O", "reactions_ev": [{"product": "CC/C(C)=C\\C(=O)Br", "barrier": 1.11, "reaction_energy": -0.48, "error": 0.03, "type": "[1,3] shift of a group"}, {"product": "CC/C(C)=C/C(=O)Br", "barrier": 1.12, "reaction_energy": -0.47, "error": 0.03, "type": "[1,3] shift of a group"}, {"product": "CC1(Br)CCC(=O)C1", "barrier": 2.86, "reaction_energy": -0.97, "error": 0.02}, {"product": "CC1(Br)C=C(O)CC1", "barrier": 3.1, "reaction_energy": -0.57, "error": 0.02}, {"product": "C[C@H]1C(O)=C[C@]1(C)Br", "barrier": 3.71, "reaction_energy": 0.43, "error": 0.03}, {"product": "CCC1(Br)C=C(O)C1", "barrier": 3.76, "reaction_energy": 0.49, "error": 0.03}]}

---

{"reactant": "C=CC(N)(S)N=O", "reactions_ev": [{"product": "C=CC(N)([S-])[NH+]=O", "barrier": 1.03, "reaction_energy": 0.48, "error": 0.02, "type": "[1,3] hydrogen shift"}, {"product": "C=CC([NH3+])([S-])N=O", "barrier": 1.26, "reaction_energy": 0.68, "error": 0.02, "type": "[1,3] hydrogen shift"}, {"product": "C[C@H]1S[C@@]1(N)N=O", "barrier": 2.34, "reaction_energy": -0.28, "error": 0.02}]}